[R]OC(=O)CC(=O)O (loss of carbon dioxide): calculated barriers for 43 substituents R (gas phase, electronic energies; products apart; lowest routes found)

R = trifluoromethoxy: O=C(O)CC(=O)OOC(F)(F)F → C=C(O)OOC(F)(F)F.O=C=O

barrier, reaction energy (eV)
H: 1.42 ± 0.01, +0.79 ± 0.01
trimethylsilyl: 1.43 ± 0.03, +0.82 ± 0.03
dimethylamino: 1.44 ± 0.03, +0.65 ± 0.03
ethyl: 1.44 ± 0.02, +0.79 ± 0.02
isopropyl: 1.45 ± 0.02, +0.84 ± 0.02
cyclopropyl: 1.45 ± 0.02, +0.75 ± 0.02
methoxymethyl: 1.45 ± 0.02, +0.77 ± 0.02
isopropenyl: 1.45 ± 0.02, +0.75 ± 0.02
cyclobutyl: 1.45 ± 0.02, +0.79 ± 0.02
methyl: 1.46 ± 0.01, +0.79 ± 0.01
4-chlorophenyl: 1.46 ± 0.04, +0.76 ± 0.04
vinyl: 1.46 ± 0.02, +0.74 ± 0.02
2-thienyl: 1.46 ± 0.04, +0.75 ± 0.04
allyl: 1.46 ± 0.02, +0.79 ± 0.02
propargyl: 1.47 ± 0.02, +0.77 ± 0.02
methylthio: 1.48 ± 0.03, +0.72 ± 0.03
carboxymethyl: 1.48 ± 0.02, +0.83 ± 0.02
propynyl: 1.49 ± 0.02, +0.68 ± 0.02
4-pyridyl: 1.49 ± 0.04, +0.71 ± 0.04
hydroxymethyl: 1.49 ± 0.02, +0.84 ± 0.02
oxiranyl: 1.49 ± 0.02, +0.70 ± 0.02
bromo: 1.49 ± 0.02, +0.78 ± 0.02
dihydroxyboryl: 1.49 ± 0.03, +0.74 ± 0.03
acetoxy: 1.49 ± 0.02, +0.76 ± 0.02
mercapto: 1.50 ± 0.02, +0.78 ± 0.02
fluoro: 1.50 ± 0.02, +0.69 ± 0.02
chloro: 1.52 ± 0.02, +0.90 ± 0.02
ethynyl: 1.52 ± 0.02, +0.67 ± 0.02
dimethylphosphino: 1.52 ± 0.03, +0.76 ± 0.03
trifluoromethoxy: 1.53 ± 0.04, +0.63 ± 0.04
benzyl: 1.53 ± 0.02, +0.81 ± 0.02
difluoromethyl: 1.53 ± 0.03, +0.69 ± 0.03
2-oxopropyl: 1.53 ± 0.02, +0.80 ± 0.02
cyanomethyl: 1.53 ± 0.03, +0.77 ± 0.03
trifluoromethyl: 1.54 ± 0.03, +0.63 ± 0.03
formyl: 1.54 ± 0.02, +0.45 ± 0.02
carboxy: 1.56 ± 0.02, +0.43 ± 0.02
chloromethyl: 1.56 ± 0.03, +0.74 ± 0.03
methylsulfinyl: 1.58 ± 0.03, +0.62 ± 0.03
2-hydroxyethyl: 1.59 ± 0.02, +0.85 ± 0.02
4-(trifluoromethyl)phenyl: 1.59 ± 0.05, +0.72 ± 0.05
hydroxy: 1.61 ± 0.01, +0.82 ± 0.01
cyano: 1.62 ± 0.03, +0.59 ± 0.03